Addition, calculated reaction energy and barrier (gas phase, no zero-point energy; relative to separate molecules; ±3 kJ/mol)

reaction energy, barrier in kJ/mol
C=C(N)CCN.CC1(F)CP1O → C[C@](N)(CCN)OP1C[C@@]1(C)F: -71, 59
NNC(=O)Br.O=C=C(F)P → NN(C(=O)Br)/C(O)=C(/F)P: -79, 153
BrOC1=CN1.FC1=CN=CC1 → FC1=CN[C@@H]([C@H]2N=C2OBr)C1: -252, -14
CN1BCC1.CP(O)C#CN → CN1CCB1/C(=C/N)P(C)O: -218, 110
O=C1N=NP1.OCC1CSC1 → OC1(OCC2CSC2)N=NP1: -45, 138
CC(=O)CBr.CC(C)=C(C)O → CC(=O)C(C)(C)OC(C)CBr: -63, 175